Loss of hydrogen fluoride, calculated (electronic energies, gas phase; products apart; closed-shell steps only; machine-learned potential, ±0.6 kcal/mol)

(reaction energy, barrier; kcal/mol)
O[C@@]12O[C@@H]1OC[C@H]2F>>F.O=C1[C@H]2OC[C@@H]1O2  19.1  54.4
CC(F)(S)CCCN>>C=C(S)CCCN.F  15.8  56.4
N[C@@H]1NOCC[C@@H]1F>>F.NC1C=CCON1  16.3  64.6
CC(O)=C=CC(C)(F)Cl>>C=C(Cl)C=C=C(C)O.F  14.1  65.5
C=NC1OCCN1F>>C=NC1N=CCO1.F  -36.1  46.5
C[C@]1(F)[C@H](N)OCN[C@@]1(C)N>>CC1=C(N)OCNC1(C)N.F  11.3  65.4